Computed reactions and their energies (gas phase, electronic energies; products apart, ions in contact; closed-shell steps only; machine-learned potential)

{
  "reactant": "FCCOC(F)(CF)COCl",
  "reactions_kcal_mol": [
    {
      "product": "OCC(F)(CF)/[O+]=C/CF.[Cl-]",
      "reaction_energy": 37,
      "error": 2,
      "type": "loss of chloride"
    },
    {
      "product": "C=O.FCC/[O+]=C(\\F)CF.[Cl-]",
      "reaction_energy": 56,
      "error": 2
    },
    {
      "product": "C=CF.OC(F)(CF)COCl",
      "reaction_energy": 10,
      "error": 1
    },
    {
      "product": "C=COC(F)(CF)COCl.F",
      "reaction_energy": 13,
      "error": 1,
      "type": "loss of hydrogen fluoride"
    }
  ]
}

---

{
  "reactant": "C/N=N/CC(C)P",
  "reactions_kcal_mol": [
    {
      "product": "C/N=N\\P.C=CC",
      "reaction_energy": 29,
      "error": 1,
      "type": "loss of propene"
    },
    {
      "product": "CN/N=C/C(C)P",
      "reaction_energy": -1,
      "error": 1,
      "type": "[1,3] hydrogen shift"
    },
    {
      "product": "C=NNCC(C)P",
      "reaction_energy": 3,
      "error": 1,
      "type": "[1,3] hydrogen shift"
    }
  ]
}

---

{
  "reactant": "BC1=NC(C)(C)N1O",
  "reactions_kcal_mol": [
    {
      "product": "B/C(N=C(C)C)=N\\O",
      "reaction_energy": -13,
      "error": 1,
      "type": "ring opening"
    },
    {
      "product": "CC1(C)N2C(BO)N21",
      "reaction_energy": -44,
      "error": 1
    },
    {
      "product": "BC#N.CC(C)=NO",
      "reaction_energy": -17,
      "error": 1,
      "type": "retro-[2+2] cycloaddition"
    }
  ]
}

---

{
  "reactant": "C/C(=C/Cl)C(C)(F)S",
  "reactions_kcal_mol": [
    {
      "product": "CC(=S)/C(C)=C\\Cl.F",
      "reaction_energy": 8,
      "error": 1,
      "type": "loss of hydrogen fluoride"
    }
  ]
}

---

{
  "reactant": "C[C@]1(Cl)O[C@@H]2[C@@H](C=S)[C@@H]21",
  "reactions_kcal_mol": [
    {
      "product": "CC1(Cl)C=C(/C=C\\S)O1",
      "reaction_energy": -12,
      "error": 1
    },
    {
      "product": "C=C1O[C@@H]2[C@@H](C=S)[C@H]12.Cl",
      "reaction_energy": 22,
      "error": 1,
      "type": "loss of hydrogen chloride"
    },
    {
      "product": "C/C(Cl)=C\\C(C=O)C=S",
      "reaction_energy": -23,
      "error": 1
    },
    {
      "product": "C[C@]1(Cl)[C@H](C=O)[C@H]1C=S",
      "reaction_energy": -21,
      "error": 1
    },
    {
      "product": "C[C@@]1(Cl)C[C@H](C=S)[C]O1",
      "reaction_energy": 13,
      "error": 1
    },
    {
      "product": "CC(=O)Cl.S=CC1C=C1",
      "reaction_energy": 17,
      "error": 1,
      "type": "retro-[2+2] cycloaddition"
    }
  ]
}

---

{
  "reactant": "C/C=C/C(C)=C(\\O)C#N",
  "reactions_kcal_mol": [
    {
      "product": "CC/C=C(/C)C(=O)C#N",
      "reaction_energy": 0,
      "error": 1,
      "type": "[1,5] hydrogen shift"
    }
  ]
}